Addition, calculated barrier and reaction energy (gas phase, no zero-point energy; relative to separate molecules; closed-shell steps only; machine-learned potential, ±0.8 kcal/mol)

(barrier, reaction energy; kcal/mol)
C#CC(O)(O)S.NC(=[NH2+])C([O-])=S | C#CC(O)(O)SC(N)(N)C(=O)S | 14 | -5
C=C(O)/N=C/Cl.CCC1C=CO1 | CC[C@H]1C[C@@H](CC(=O)/N=C/Cl)O1 | 19 | -46
C/C(O)=C/Cl.FC1=C(S)C1 | CC(=O)[C@H](Cl)[C@]1(F)C[C@H]1S | 19 | -59
N#C/C=C\O.O=C=C(Br)CO | N#C[C@H](C=O)C(=O)[C@@H](Br)CO | 20 | -29
C=NC(=S)C#N.CC(=O)N1NO1 | CC(=O)N1ON1C/N=C(\S)C#N | 34 | -21
C=NC(=S)C#N.CC(=O)N1NO1 | C=NC(=S)C(=N)OC(=C)N1NO1 | 40 | +4
CCC#COC.N#C[C@H]1S[C@H]1O | CC/C=C(/N=C=C1SC1O)OC | 41 | -12
C/C(O)=C/Cl.FC1=C(S)C1 | C/C(=C/Cl)O[C@]1(F)C[C@H]1S | 43 | -41
C=C/C=C/CO.N#CC(O)CCl | C=C[C@H](CCO)O[C@H](C#N)CCl | 53 | -15
OCCC(F)Br.S=C1CSNO1 | F[C@H](Br)CCOS[C@H]1CSNO1 | 65 | +5